Lowest calculated barriers found (gas phase, electronic energies; products apart; closed-shell steps only; machine-learned potential)

From CN(NS)C(C)(F)CN
  C[NH+](N[S-])C(C)(F)CN   Ea = 31.7 ± 0.6 kcal/mol, reaction energy 18.9 ± 0.6 kcal/mol
  C=C(CN)[NH+](C)[N-]S.F   Ea = 75.2 ± 0.6 kcal/mol, reaction energy 45.2 ± 0.6 kcal/mol

* * *

From C=C(F)/N=C(/F)C1CC1
  FC1=NC(F)(C2CC2)C1   Ea = 37.1 ± 0.6 kcal/mol, reaction energy 4.7 ± 0.6 kcal/mol
  C/C(F)=N\C(F)=C1CC1   Ea = 44.4 ± 0.7 kcal/mol, reaction energy 11.2 ± 0.6 kcal/mol
  FC1=CCCCC(F)=N1   Ea = 54.7 ± 2.1 kcal/mol, reaction energy -23.3 ± 0.6 kcal/mol
  C#C/N=C(/F)C1CC1.F   Ea = 64.1 ± 0.6 kcal/mol, reaction energy 30.4 ± 0.6 kcal/mol
  C=C=NC(F)=C1CC1.F   Ea = 69.1 ± 0.6 kcal/mol, reaction energy 40.3 ± 0.6 kcal/mol
  C=C=N/C(F)=C/CCF   Ea = 88.7 ± 0.6 kcal/mol, reaction energy 9.8 ± 0.6 kcal/mol
  FC1=N[C@H](F)[C@H]2C[C@H]2C1   Ea = 96.4 ± 2.1 kcal/mol, reaction energy -19.2 ± 0.6 kcal/mol

* * *

From C=N[C@](C)(Cl)[C@@H](C)F
  C=NC(=C)C(C)F.Cl   Ea = 39.5 ± 0.6 kcal/mol, reaction energy 21.0 ± 0.6 kcal/mol
  C=N[C@@](C)(F)[C@H](C)Cl   Ea = 53.7 ± 0.6 kcal/mol, reaction energy -1.4 ± 0.6 kcal/mol
  C/N=C(/C)Cl.C=CF   Ea = 61.7 ± 0.6 kcal/mol, reaction energy 22.6 ± 0.6 kcal/mol
  C=CC(C)(Cl)N=C.F   Ea = 66.0 ± 0.6 kcal/mol, reaction energy 17.0 ± 0.6 kcal/mol

* * *

From CCC(C)CCCl
  C=CC(C)CC.Cl   Ea = 59.7 ± 0.5 kcal/mol, reaction energy 18.3 ± 0.5 kcal/mol
  CC1CCCC1.Cl   Ea = 80.2 ± 0.5 kcal/mol, reaction energy 3.4 ± 0.5 kcal/mol

* * *

From C1=C2CCCN2C1
  C=CC1=NCCC1   Ea = 22.2 ± 0.5 kcal/mol, reaction energy -31.1 ± 0.5 kcal/mol
  C=CCC1=NCC1   Ea = 74.3 ± 2.1 kcal/mol, reaction energy -3.9 ± 0.5 kcal/mol
  C#CCCCN=C   Ea = 83.5 ± 0.5 kcal/mol, reaction energy 8.5 ± 0.5 kcal/mol

* * *

From CN/C=C(\CO)CC=S
  C=C(/C=N/C)CC=S.O   Ea = 36.9 ± 0.7 kcal/mol, reaction energy 3.9 ± 0.6 kcal/mol
  C/[NH+]=C\C(=C/C[S-])CO   Ea = 40.1 ± 0.6 kcal/mol, reaction energy 26.9 ± 0.7 kcal/mol
  CNC1SCC/C1=C/O   Ea = 44.0 ± 0.6 kcal/mol, reaction energy -23.6 ± 0.7 kcal/mol
  CN/C=C(/C=C/S)CO   Ea = 55.4 ± 0.6 kcal/mol, reaction energy -2.7 ± 0.6 kcal/mol
  C/N=C/C(CO)CC=S   Ea = 56.5 ± 0.6 kcal/mol, reaction energy -4.5 ± 0.6 kcal/mol
  CNC/C(=C/C=S)CO   Ea = 73.0 ± 0.6 kcal/mol, reaction energy 2.0 ± 0.6 kcal/mol